Calculated relative energies of isomers, kcal/mol (gas phase, electronic energies; best shapes found; machine-learned potential)

| isomer | energy |
|---|---|
| COC(=O)CCCl | 0.0 |
| C=CC(O)(Cl)OC | 26.7 ± 0.5 |
| CO[C@]1(O)C[C@@H]1Cl | 40.1 ± 0.5 |

| isomer | energy |
|---|---|
| C=N[Si]1(S)CN=CNS1 | 0.0 |
| C=N[SiH]1CN=CNSS1 | 13.2 ± 0.6 |
| C=N[SiH]1CN=CNS1=S | 36.2 ± 0.7 |
| C=N/C=N\SS[SiH2]N=C | 38.8 ± 0.6 |

| isomer | energy |
|---|---|
| CC(=N)C1=NCCC1 | 0.0 |
| C=C(N)C1=NCCC1 | 1.5 ± 0.6 |
| C/C(N)=C1/CCC=N1 | 2.3 ± 0.6 |
| C=C(N)C(=C)/N=C\C | 24.4 ± 0.6 |
| CC(=[NH2+])C1=CCC[N-]1 | 42.4 ± 2.1 |

| isomer | energy |
|---|---|
| C[C@H]1C[C@@](C)(Cl)C1(C)C | 0.0 |
| C=C(C)C(C)(Cl)CCC | 0.7 ± 0.6 |
| C=C(CCC)C(C)(C)Cl | 2.0 ± 0.6 |

| isomer | energy |
|---|---|
| C/C=C/S(N)(=O)=O | 0.0 |
| C=CCS(N)(=O)=O | 0.2 ± 0.5 |
| C/C=C\S(N)(=O)=O | 2.8 ± 0.5 |
| N=S1(=O)CCCO1 | 17.5 ± 0.5 |
| C=CCS(=N)(=O)O | 25.8 ± 0.5 |
| C=CC=S(N)(=O)O | 44.2 ± 0.5 |

| isomer | energy |
|---|---|
| C=CCNC(C)(C)S | 0.0 |
| CC1CN1C(C)(C)S | 5.3 ± 0.6 |
| C[C@H]1CN1[C@H](C)CS | 9.0 ± 0.6 |
| CC1C[NH+]1C(C)(C)[S-] | 24.0 ± 0.6 |

| isomer | energy |
|---|---|
| C[C@]12[SiH2]OCC[C@@H]1S2 | 0.0 |
| C[C@]12OCC[C@@H]1S[SiH2]2 | 11.7 ± 0.6 |
| C=C1OCCC(S)[SiH2]1 | 14.0 ± 0.6 |
| CC1([SiH3])OCCC1=S | 15.7 ± 0.6 |
| C/C([SiH3])=C(\S)CC=O | 17.6 ± 0.6 |
| CC1([SiH3])OCC=C1S | 20.8 ± 0.6 |
| C=C([SiH3])C(=S)CCO | 24.2 ± 0.6 |
| CC1([SiH3])S/C1=C/CO | 31.1 ± 0.6 |
| C[C@]1([SiH3])[O+]=CC[C@@H]1[S-] | 63.9 ± 2.1 |
| CC1([SiH3])[OH+]CC=C1[S-] | 66.2 ± 0.6 |

| isomer | energy |
|---|---|
| N#C[C@]1(F)OC[C@H](N)C1=O | 0.0 |
| N=C1N[C@H]2CO[C@]1(F)C2=O | 5.5 ± 0.7 |
| COC(F)(C#N)C(=O)C=N | 17.0 ± 0.7 |
| N#CC(F)OCC(N)=C=O | 21.5 ± 0.7 |
| N=C=C(F)C(=O)C(N)C=O | 24.9 ± 0.7 |
| N#CC1(F)[OH+]CC(N)=C1[O-] | 67.8 ± 0.7 |

| isomer | energy |
|---|---|
| N[C@H]1CCCC[C@H]1Cl | 0.0 |
| CCCCC(Cl)C=N | 19.0 ± 0.6 |
| N=CCCCCCCl | 19.8 ± 0.6 |

| isomer | energy |
|---|---|
| CC1CN=CCN1 | 0.0 |
| C1N[C@H]2CN[C@@H]1C2 | 0.4 ± 0.5 |
| C=NCC/N=C/C | 14.8 ± 0.5 |
| [C-]#[N+]CC(C)NC | 17.3 ± 0.5 |
| C=NCC/N=C\C | 17.6 ± 0.5 |
| C=CC/N=C\CN | 21.0 ± 0.5 |
| C=N[C@H]1CN[C@H]1C | 25.4 ± 0.5 |
| CC1C=N[CH-]C[NH2+]1 | 55.1 ± 0.5 |